Loss of water, calculated reaction energy (gas phase, electronic energies; products apart; closed-shell steps only; ±0.6 kcal/mol)

(reaction energy; kcal/mol)
CC1=N[C@@H]([C@@](C)(O)Cl)C1 → C=C(Cl)C1CC(C)=N1.O: 20.9
CO[C@@](O)(Cl)[C@@H](C)Cl → CO/C(Cl)=C(/C)Cl.O: 24.6
N#CC1(O)NN1 → N#CC1=NN1.O: 31.3
CN[C@@](C[C@@H](O)[SiH3])(NO)OC → CNC(CC=[SiH2])(NO)OC.O: 32.8
CC1(O)OC/C1=N\O → C=C1OC/C1=N\O.O: 19.7
NC/C(N)=C(\F)C(O)Cl → N=C(CN)/C(F)=C\Cl.O: 15.9
C[C@@H](O)N[C@H]1CC1=O → C/C=N/C1CC1=O.O: 10.1